Computed reactions, easiest found (electronic energies, gas phase; products apart)

Reactions of CN1CCCC=C1N
- C[NH+]1CCCC=C1[NH-]: barrier 223 ± 2 kJ/mol, ΔE +154 ± 2 kJ/mol
- CN1CCCCC1=N: barrier 230 ± 2 kJ/mol, ΔE -45 ± 2 kJ/mol
- C=C.C=C/C(N)=N/C: barrier 240 ± 2 kJ/mol, ΔE +129 ± 2 kJ/mol
- C=CCC/C(N)=N/C: barrier 323 ± 3 kJ/mol, ΔE +27 ± 2 kJ/mol
- CN1CCC=CC1=N.[H][H]: barrier 371 ± 3 kJ/mol, ΔE +90 ± 2 kJ/mol
Reactions of C=C(CCC)CCS
- CCCC1(C)CCS1: barrier 217 ± 9 kJ/mol, ΔE -19 ± 2 kJ/mol
- C=C.C=C(C)CCS: barrier 257 ± 2 kJ/mol, ΔE +102 ± 2 kJ/mol
- C=CC(=C)CCC.S: barrier 305 ± 2 kJ/mol, ΔE +72 ± 2 kJ/mol
- C=C(C)CCC.C=S: barrier 322 ± 9 kJ/mol, ΔE +108 ± 2 kJ/mol